Calculated relative energies of isomers, kcal/mol (electronic energies, gas phase; best shapes found; machine-learned potential, ±0.5 kcal/mol)

CCC(C)OS#N < CCC(C)SN=O < CCC(C)ON=S
0.0, 13.7, 22.5